Computed barriers and reaction energies (gas phase, electronic energies; ±0.6 kcal/mol)

reactant: CC[C@@H]1[C@@:2](C)(/N=C\[CH3:1])[CH2:3]1
product: CCC(/[C:2](C)=N/C=[CH2:1])[CH3:3]
bonds: broken C1-H4, C2-C3; formed C3-H4
barrier: 54.2 kcal/mol
reaction energy: -10.9 kcal/mol